Lowest calculated barriers found (gas phase, electronic energies; products apart; closed-shell steps only; from a machine-learned potential)

product, barrier, reaction energy (kJ/mol)

Start: C=N[C@H](O)[C@@](C)(F)Br
C=N.CC(F)(Br)C=O	201 ± 2	74 ± 2

---

Start: CC1=C(Br)NC1N
C/C(=C\N)C(=N)Br	57 ± 2	-95 ± 2  (ring opening)

---

Start: NC[C@H](N)[C@H](P)Cl
Cl.NCC(N)C=P	220 ± 2	71 ± 2  (loss of hydrogen chloride)
NCC([NH3+])[C-](P)Cl	265 ± 2	220 ± 2  ([1,3] hydrogen shift)
N.N/C=C/C(P)Cl	307 ± 2	50 ± 2  (loss of ammonia)

---

Start: S=C=CC1CS1
S=C1C=CCS1	106 ± 2	-140 ± 2  ([1,3] shift of a group)
S=C=C=CCS	164 ± 9	45 ± 2
S=C/C=C\C=S	173 ± 2	-23 ± 2
S=C=CCC=S	201 ± 2	9 ± 2
SC#CC1CS1	241 ± 2	57 ± 2
C=C(S)C=C=S	252 ± 9	-4 ± 2

---

Start: CNC1=NOC(C)NN1
C/N=C1\NNC(C)ON1	234 ± 3	43 ± 3  ([1,3] hydrogen shift)
C/C=N/N/C(=N\O)NC	265 ± 3	45 ± 3
C=CNN/C(=N\O)NC	286 ± 3	79 ± 3
CNC(=N)NOC(C)=N	292 ± 3	-73 ± 3
C/C=N\NC(N=O)NC	347 ± 3	132 ± 3

---

Start: CCC/C=C(\P)C=O
CCC/C=C1\PC1O	196 ± 9	92 ± 2
CCCC1P/C1=C\O	207 ± 9	62 ± 2
C[C@H]1C[C@@H]1/C(P)=C\O	231 ± 2	66 ± 2
C=C.C=CC(P)C=O	260 ± 2	134 ± 2  (loss of ethylene)
CCCCC(=P)C=O	272 ± 2	1 ± 2  ([1,3] hydrogen shift)
CCCC=C=P.[C-]#[O+].[H][H]	317 ± 2	193 ± 2
O=CC(P)C1CCC1	366 ± 2	39 ± 2

---

Start: C=N[C@]1(N)C(N)=C(O)C[C@H]1C
C[C@@H]1C=C(O)[C@@]2(N)N(C)[C@@]12N	200 ± 3	69 ± 3
C=N.CC1CC(O)=C(N)C1=N	222 ± 3	40 ± 3
C=CC/C(O)=C(N)\C(N)=N\C	239 ± 3	27 ± 3
C=N[C@]1(N)[C@@H](N)C(=O)C[C@H]1C	290 ± 3	-47 ± 3
C=NC(N)(C(N)=C=O)C(C)C	366 ± 3	89 ± 3
C=C[C@](N)(N=C)[C@H](N)C(=C)O	394 ± 3	98 ± 3

---

Start: C[C@H]1C[C@](CO)(C(=N)F)S1
C[C@H]1C[C@@](C#N)(CO)S1.F	206 ± 3	32 ± 3  (loss of hydrogen fluoride)
C[C@H]1C[C@@]2(CO[C@]2(N)F)S1	223 ± 3	34 ± 3
C=CCC(S)(CO)C(=N)F	255 ± 9	51 ± 3
C=C(CC(C)SO)C(=N)F	312 ± 9	47 ± 3
C[C@H]1C[C@H](C(=N)F)[C@H](O)S1	330 ± 3	-62 ± 3

---

Start: C[C@H]1N=CS[C@H]1Cl
CC1(Cl)CSC=N1	236 ± 2	-15 ± 2
[C-]#[N+][C@H](C)[C@@H](S)Cl	236 ± 2	98 ± 2
C[C@H](Cl)[C@H]1N=CS1	351 ± 2	74 ± 2

---

Start: BN1C[C@H]2C[C@@H]1O2
BOC1CC=NC1	126 ± 2	-105 ± 2
BN(C=C)CC=O	161 ± 2	-53 ± 2
BCC1CN=CO1	224 ± 2	26 ± 2
BN(C=O)CC=C	226 ± 2	-99 ± 2
BN1C=CCC1O	295 ± 2	-111 ± 2

---

Start: C/N=C1/CCC(=O)O1
CN=C=CCC(=O)O	243 ± 2	99 ± 2

---

Start: C=CN(O)[C@H](CC)[C@@H](C)CC
C/C=N\O.CC/C=C(\C)CC	213 ± 4	19 ± 3
CC[C@H](C)[C@H]1CC[C@H](C)N1O	302 ± 9	-77 ± 3
CC[C@H](C)[C@@H](CC)N1O[C@H]1C	309 ± 3	0 ± 3